Isomers, calculated energies in kJ/mol (gas phase, electronic energies; best shapes found; machine-learned potential, ±3 kJ/mol)

| isomer | energy |
|---|---|
| C=C(CCC=O)S(C)=O | 0 |
| C=COCC(=C)S(C)=O | 77 |
| C=C1C[C-]([S+](C)O)CO1 | 112 |
| C=COCC(=C)[S+]([CH2-])O | 211 |